Easiest reactions found, calculated (gas phase, no zero-point energy; relative to separate molecules; products apart, ions in contact; closed-shell steps only)

Reactions of COCC=[N+]=[N-]
  C=COC.N#N   barrier 31 ± 1 kcal/mol; energy change -51 ± 1 kcal/mol  (loss of nitrogen)
  CO/C=C/N=N   barrier 49 ± 1 kcal/mol; energy change 1 ± 1 kcal/mol  ([1,4] hydrogen shift)
  C1=NNCOC1   barrier 55 ± 1 kcal/mol; energy change -16 ± 1 kcal/mol
  C=C/N=N\OC   barrier 56 ± 1 kcal/mol; energy change 18 ± 1 kcal/mol  ([1,4] shift of a group)
  CO/C=C\N=N   barrier 60 ± 1 kcal/mol; energy change 2 ± 1 kcal/mol  ([1,4] hydrogen shift)

Reactions of C=C(O)/N=C1\CC1C
  C/C=C1\CCC(O)=N1   barrier 35 ± 2 kcal/mol; energy change -49 ± 1 kcal/mol  ([1,5] shift of a group)
  C=C=O.CC1CC1=N   barrier 39 ± 1 kcal/mol; energy change 16 ± 1 kcal/mol  (loss of ketene)

Reactions of COCC/[O+]=C(/C)O
  C/C=[O+]/C.CC(=O)O   barrier 48 ± 1 kcal/mol; energy change 1 ± 1 kcal/mol  (loss of acetic acid)
  C=C(O)OCC[OH+]C   barrier 93 ± 1 kcal/mol; energy change 34 ± 1 kcal/mol  ([1,6] hydrogen shift)

Reactions of CC=C=CC(O)CN
  C/C=C1/[CH-]C(O)C[NH2+]1   barrier 35 ± 1 kcal/mol; energy change 26 ± 1 kcal/mol  (ring closure (ring of 5))
  C#CCC.NCC=O   barrier 45 ± 1 kcal/mol; energy change 17 ± 1 kcal/mol
  C/C=C/C=C/O.C=N   barrier 50 ± 1 kcal/mol; energy change 7 ± 1 kcal/mol
  CC=C=C=CCN.O   barrier 75 ± 1 kcal/mol; energy change 21 ± 1 kcal/mol  (loss of water)

Reactions of CC(=O)F.N#CN1BC1
  CC(=O)CN(BF)C#N   barrier 12 ± 1 kcal/mol; energy change -76 ± 1 kcal/mol

Reactions of N/C(Cl)=C(/N)CCO
  C/C(N)=C(\N)Cl.C=O   barrier 92 ± 1 kcal/mol; energy change 19 ± 1 kcal/mol  (loss of formaldehyde)
  N=C(Cl)C(=N)CCO.[H][H]   barrier 95 ± 1 kcal/mol; energy change 29 ± 1 kcal/mol  (loss of hydrogen)

Reactions of C#CC(C)/C=C/CC
  C=C1[C@H](/C=C\C)[C@@H]1C   barrier 54 ± 1 kcal/mol; energy change 4 ± 1 kcal/mol
  CCC1C=CC(C)=C1   barrier 66 ± 1 kcal/mol; energy change -35 ± 1 kcal/mol

Reactions of C=[N+](C)[O-].N#Cc1ccc(C=[N+]=[N-])cc1
  CN1C[C@H]2C(C=[N+]=[N-])=CC=C(C#N)[C@H]2O1   barrier 24 ± 1 kcal/mol; energy change 0 ± 1 kcal/mol  ([3+2] cycloaddition)
  CN1C[C@]2(C#N)C=CC(C=[N+]=[N-])=C[C@@H]2O1   barrier 26 ± 1 kcal/mol; energy change 5 ± 1 kcal/mol  ([3+2] cycloaddition)

Reactions of CC1(F)CCC1.O[C]C1=NS1
  C[C@]1(F)CC[C@H]1[C@@H](O)C1=NS1   barrier 24 ± 1 kcal/mol; energy change -71 ± 1 kcal/mol  (addition)
  C[C@]1(F)CCC[C@]1(O)C1=NS1   barrier 40 ± 1 kcal/mol; energy change -91 ± 1 kcal/mol

Reactions of CC1=NC(N)NCC1
  CC1=NC=NCC1.N   barrier 57 ± 1 kcal/mol; energy change 11 ± 1 kcal/mol  (loss of ammonia)
  C/C(CCN)=N/C=N   barrier 59 ± 1 kcal/mol; energy change 14 ± 1 kcal/mol
  CC(=N)CCNC=N   barrier 69 ± 1 kcal/mol; energy change 7 ± 1 kcal/mol
  C=NC(N)NC(=C)C   barrier 69 ± 1 kcal/mol; energy change 23 ± 1 kcal/mol

Reactions of NOC1OCCN1O
  NOC1N=CCO1.O   barrier 60 ± 1 kcal/mol; energy change -28 ± 1 kcal/mol  (loss of water)
  NOC1=NCCO1.O   barrier 68 ± 1 kcal/mol; energy change -33 ± 1 kcal/mol  (loss of water)
  N.O=C1OCCN1O   barrier 79 ± 1 kcal/mol; energy change -50 ± 1 kcal/mol  (loss of ammonia)
  C/C=N/O.NOC=O   barrier 82 ± 1 kcal/mol; energy change -4 ± 1 kcal/mol

Reactions of CP(C)C.[N-]=[N+]=CCl
  CP(C)(C)=N/N=C/Cl   barrier 8 ± 1 kcal/mol; energy change -31 ± 1 kcal/mol  (addition)
  CP(C)(C)=CCl.N#N   barrier 16 ± 1 kcal/mol; energy change -49 ± 1 kcal/mol  (substitution at carbon)
  C=N/N=C\Cl.CPC   barrier 68 ± 2 kcal/mol; energy change -1 ± 1 kcal/mol
  CN(/N=C/Cl)P(C)C   barrier 84 ± 2 kcal/mol; energy change -28 ± 1 kcal/mol